Computed reactions, easiest found (gas phase, no zero-point energy; reactants and products apart; closed-shell steps only; machine-learned potential)

**C=CC(=N)N1CC1=S**

| product | barrier (kJ/mol) | reaction energy (kJ/mol) |
|---|---|---|
| C=C/C(N)=N/C=C=S | 160 ± 2 | -50 ± 2 |
| N=C=CCSC1=NC1 | 179 ± 2 | +62 ± 2 |
| C=CC(=N)/N=C/C=S | 227 ± 2 | -59 ± 2 |
| C=CC(=N)/N=C\C=S | 258 ± 2 | -51 ± 2 |
| C=C.N#CN1CC1=S | 443 ± 2 | +119 ± 2 |

---

**CCC1=C(Cl)NCO1**

| product | barrier (kJ/mol) | reaction energy (kJ/mol) |
|---|---|---|
| C=[NH+]/C(Cl)=C(\[O-])CC | 104 ± 2 | +31 ± 2 |
| CCC1OC=[NH+][C-]1Cl | 274 ± 3 | +139 ± 2 |
| CCc1cnco1.Cl | 302 ± 2 | -58 ± 2 |
| CCC1(Cl)C=NCO1 | 312 ± 2 | -56 ± 2 |
| C=NC(Cl)C(=O)CC | 319 ± 2 | -13 ± 2 |

---

**C=C(Br)C1CCO1**

| product | barrier (kJ/mol) | reaction energy (kJ/mol) |
|---|---|---|
| C=CC(=C)Br.C=O | 233 ± 9 | +40 ± 2 |
| C=C1OCCC1Br | 262 ± 2 | -97 ± 2 |
| C=C.C=C(Br)C=O | 262 ± 2 | +32 ± 2 |
| Br.C#CC1CCO1 | 290 ± 2 | +151 ± 2 |
| C=C(Br)/C=C/CO | 380 ± 2 | -44 ± 2 |

---

**C=C=C1C[C@@]12OC[C@@H]2C**

| product | barrier (kJ/mol) | reaction energy (kJ/mol) |
|---|---|---|
| CC#CCC1=C(C)CO1 | 141 ± 2 | -79 ± 2 |
| C=C=CCC1=C(C)CO1 | 238 ± 9 | -66 ± 2 |
| C#CC1=C(C(C)CO)C1 | 260 ± 2 | +4 ± 2 |
| C=CCOC1=C(C=C)C1 | 263 ± 2 | +4 ± 2 |
| C=C=C1CC1=O.C=CC | 272 ± 2 | +60 ± 2 |
| C=C=C1C=C1C(C)CO | 299 ± 2 | +31 ± 2 |

---

**C[C@@H]1[C@H]2C[C@]1(F)CN2**

| product | barrier (kJ/mol) | reaction energy (kJ/mol) |
|---|---|---|
| C=C(F)CN/C=C\C | 229 ± 9 | +13 ± 2 |
| C[C@@H]1C=NC[C@]1(C)F | 377 ± 2 | -96 ± 2 |

---

**CN[C@@](C)(N[SiH3])[C@@H](C)Br**

| product | barrier (kJ/mol) | reaction energy (kJ/mol) |
|---|---|---|
| C/C(=N\[SiH3])C(C)Br.CN | 190 ± 3 | +84 ± 3 |
| Br.C=CC(C)(NC)N[SiH3] | 217 ± 3 | +101 ± 3 |
| C/N=C(\C)C(C)Br.N[SiH3] | 252 ± 3 | +54 ± 3 |
| C=C(N[SiH3])C(C)Br.CN | 302 ± 3 | +76 ± 3 |
| CN[C@@]1(C)N[SiH2]C[C@H]1Br.[H][H] | 305 ± 3 | +55 ± 3 |

---

**N[C@@H](CS)[C@@](O)([SiH3])S**

| product | barrier (kJ/mol) | reaction energy (kJ/mol) |
|---|---|---|
| NC(CS)C([SiH3])=S.O | 138 ± 2 | +47 ± 2 |

---

**CC(=C=S)C1=CCC1S**

| product | barrier (kJ/mol) | reaction energy (kJ/mol) |
|---|---|---|
| C=C/C(=C/S)C(C)=C=S | 131 ± 3 | -27 ± 3 |
| C=C/C(=C\S)C(C)=C=S | 168 ± 3 | -23 ± 3 |
| CC1=C2CCC2SC1=S | 202 ± 3 | -115 ± 3 |
| CC(=C=S)[C@@]12CC[C@@H]1S2 | 208 ± 3 | -3 ± 3 |
| CC1=C(S)SC2CC=C12 | 212 ± 3 | -38 ± 3 |
| C[C@@H](C#[S+])C1=CC[C@H]1[S-] | 217 ± 9 | +206 ± 9 |
| C/C(C=S)=C1\[C@@H]2C[C@]12S | 236 ± 3 | +76 ± 3 |
| C/C=C(\C=S)C(C)=C=S | 279 ± 3 | -31 ± 3 |

---

**C[C@@H]1OC[C@@H]2C[C@@H]2N1C**

| product | barrier (kJ/mol) | reaction energy (kJ/mol) |
|---|---|---|
| CC1=CN(C)C(C)OC1 | 278 ± 3 | -55 ± 3 |

---

**C=C(N)C(=C)Cl.CC(F)C=O**

| product | barrier (kJ/mol) | reaction energy (kJ/mol) |
|---|---|---|
| C[C@@H](F)[C@H]1CC(N)=C(Cl)CO1 | 64 ± 3 | -130 ± 3 |
| C/C(Cl)=C(/N)CC(=O)C(C)F | 118 ± 3 | -137 ± 3 |
| C=C(N)[C@@](C)(Cl)[C@@](C)(F)C=O | 176 ± 9 | -104 ± 3 |
| C=C(N)[C@@](C)(Cl)C(=O)[C@H](C)F | 240 ± 3 | -109 ± 3 |
| C/C(Cl)=C(/N)CCC(F)C=O | 244 ± 9 | -110 ± 3 |

---

**C=CC(N)(CC=N)N=C**

| product | barrier (kJ/mol) | reaction energy (kJ/mol) |
|---|---|---|
| C=CNC/N=C(\N)C=C | 161 ± 3 | -35 ± 3 |
| C=CC(=N)N=C.C=CN | 187 ± 3 | +63 ± 3 |
| C=C=N.C=N/C(N)=C/C | 297 ± 3 | +94 ± 3 |
| C=[C-]C([NH3+])(CC=N)N=C | 315 ± 3 | +284 ± 3 |
| C=C.C=NC(=N)CC=N | 420 ± 3 | +69 ± 3 |

---

**C[C@@H]1CC[C@H](C)N1P**

| product | barrier (kJ/mol) | reaction energy (kJ/mol) |
|---|---|---|
| C=CCCC(C)NP | 312 ± 2 | +66 ± 2 |